Isomers, calculated energies in eV (electronic energies, gas phase; best shapes found; ±0.016 eV)

| isomer | energy |
|---|---|
| C[C@@]1(N=N)C[C@H]1C=O | 0.00 |
| CC(=[N+]=[N-])[C@H]1O[C@H]1C | 0.42 |
| C[C@@]1(N=N)C=C[C@@H]1O | 0.50 |
| C[C@@]1(N=N)C[C@@H]2O[C@@H]21 | 0.98 |

| isomer | energy |
|---|---|
| C/C(=C\S)N/C=C\N | 0.00 |
| C=C1[C@H](N)[C@H](N)[C@H]1S | 0.40 |
| C[C@]1([C@H](S)C=N)CN1 | 0.51 |
| C[C@@]1(C=S)N[C@@H]1CN | 0.57 |
| C[C@H]1N[C@@H]1[C@H](N)C=S | 0.57 |
| C[C@@]12N[C@@H]1[C@H](N)[C@H]2S | 0.76 |

| isomer | energy |
|---|---|
| C=C(C)C1=COCC1C | 0.00 |
| C=C(C)C(C=O)=C(C)C | 0.08 |
| C=C(C)[C@@]1(C=O)C[C@@H]1C | 0.42 |

| isomer | energy |
|---|---|
| CC1(O)CC=CC1=O | 0.00 |
| C=C1OC(C)CC1=O | 0.37 |
| C=C1OCCCC1=O | 0.57 |
| C=CCC(=O)C(C)=O | 0.60 |
| C=C/C=C(\O)C(C)=O | 0.69 |
| C=CC(C=O)C(C)=O | 0.74 |
| C=CCC(=O)C(=C)O | 0.79 |
| C=C/C=C1/OC1(C)O | 1.90 |